[1,3] hydrogen shift, calculated reaction energy and barrier (gas phase, electronic energies; closed-shell steps only; machine-learned potential, ±0.02 eV)

(reaction energy, barrier; eV)
CC(C)CNC1(O)CN1>>CC(C)C[NH2+]C1([O-])CN1  0.97  1.66
C[SiH2]C#CC(C)=S>>C=C(S)C#C[SiH2]C  0.18  2.59
C#CCC(=O)CCC(=O)C1CC1>>C#C/C=C(/O)CCC(=O)C1CC1  0.24  2.77
O=CCCC(=O)B(O)O>>O=CC/C=C(/O)B(O)O  0.22  2.93
CC(=O)[C@H](C)[C@@H](C)N>>C=C(O)[C@H](C)[C@@H](C)N  0.52  2.99
CC(N)(CF)C(=N)C#N>>CC([NH3+])([CH-]F)C(=N)C#N  2.76  3.03
O=CCCC(=O)CCO>>O=CCC/C(O)=C/CO  0.56  3.20
O=CCCC(=O)C1CO1>>O=CC/C=C(\O)C1CO1  0.43  3.22
C=C(C)C(=O)C(N)O>>C=C(C)/C(O)=C(/N)O  0.43  3.32
O=CCCC(=O)C(F)(F)F>>O=C(C/C=C\O)C(F)(F)F  0.33  3.32